Computed reactions and their energies (gas phase, electronic energies; relative to the pair in contact; products in contact; ±3 kJ/mol)

reactant: C=C[O-:2].CS(=O)(=O)[CH2:1]Cl
product: C=C[OH:2].CS(=O)([O-])=[CH:1]Cl
bonds: broken C1-H3; formed H3-O2
reaction energy: 28 kJ/mol

reactant: C=C[O-:2].O=S(=O)(CCl)[CH3:1]
product: C=C[OH:2].O=S([O-])(CCl)=[CH2:1]
bonds: broken C1-H3; formed H3-O2
reaction energy: 39 kJ/mol

reactant: O=S(=O)(CCl)[CH3:1].[O-]C=[CH2:2]
product: O=C[CH3:2].O=S([O-])(CCl)=[CH2:1]
bonds: broken C1-H3; formed H3-C2
reaction energy: 34 kJ/mol

reactant: C=C[O-:3].O=[S:1](=O)(CCl)[CH3:2]
product: C=C[O:3][CH3:2].O=[S:1]([O-])CCl
bonds: broken S1-C2; formed C2-O3
reaction energy: 0 kJ/mol